Easiest reactions found, calculated (gas phase, no zero-point energy; reactants and products apart; closed-shell steps only)

# BrC1=C[C@@H]2C[C@H]12.O=C1NC1CO
* OC[C@H]1N=C1O[C@H]1[C@H](Br)[C@H]2C[C@H]21, Ea = 44.7 ± 0.9 kcal/mol; ΔE -20.3 ± 0.8 kcal/mol

# C=CC#COO.C=NCC[SiH3]
* C=NCC[SiH2]CC=C=COO, Ea = 33.5 ± 0.8 kcal/mol; ΔE -40.0 ± 0.8 kcal/mol
* C=NCC[SiH2]C(=C=CC)OO, Ea = 37.7 ± 0.8 kcal/mol; ΔE -43.8 ± 0.8 kcal/mol

# C=C(OC)C(C)C=O
* COC1=C(C)COC1, Ea = 71.0 ± 0.3 kcal/mol; ΔE 6.6 ± 0.3 kcal/mol
* CO[C@@H]1C[C@@]1(C)C=O, Ea = 71.2 ± 0.3 kcal/mol; ΔE 8.9 ± 0.3 kcal/mol
* C=C(OC)/C(C)=C\O, Ea = 73.7 ± 0.3 kcal/mol; ΔE 1.3 ± 0.3 kcal/mol
* CCC(=O)C(C)C=O, Ea = 77.6 ± 0.3 kcal/mol; ΔE -20.6 ± 0.3 kcal/mol
* C=CC(=C)OC.C=O, Ea = 77.9 ± 0.4 kcal/mol; ΔE 29.8 ± 0.3 kcal/mol
* C#COC.C/C=C/O, Ea = 81.0 ± 0.3 kcal/mol; ΔE 58.9 ± 0.3 kcal/mol
* C[C@@H](C=O)[C@@H]1CCO1, Ea = 85.5 ± 0.3 kcal/mol; ΔE 4.6 ± 0.3 kcal/mol

# C/C(=C\O)C(C)(O)CO
* C[C@@H]1[C@@H](O)OC[C@@]1(C)O, Ea = 67.1 ± 0.4 kcal/mol; ΔE -16.1 ± 0.4 kcal/mol
* C[C@@H](C=O)[C@](C)(O)CO, Ea = 67.8 ± 0.4 kcal/mol; ΔE -8.4 ± 0.4 kcal/mol
* CC(=C\O)/C(C)=C/O.O, Ea = 68.7 ± 0.4 kcal/mol; ΔE 9.7 ± 0.4 kcal/mol
* C=C(CO)/C(C)=C/O.O, Ea = 72.0 ± 0.4 kcal/mol; ΔE 13.3 ± 0.4 kcal/mol
* C.C/C(=C\O)C(=O)CO, Ea = 81.7 ± 0.4 kcal/mol; ΔE 2.7 ± 0.4 kcal/mol

# CCCN1N=CCC1C
* CCC[N+]1=NCC[C-]1C, Ea = 57.3 ± 0.6 kcal/mol; ΔE 22.5 ± 0.6 kcal/mol
* CCCN1N[C]CC1C, Ea = 75.7 ± 0.6 kcal/mol; ΔE 39.0 ± 0.6 kcal/mol
* CCCN1CCCC=N1, Ea = 106.7 ± 0.7 kcal/mol; ΔE 2.6 ± 0.6 kcal/mol

# CC1(C#CO)CC1
* CC1(C=C=O)CC1, Ea = 59.3 ± 0.3 kcal/mol; ΔE -29.9 ± 0.3 kcal/mol
* CCC(C)=C=C=O, Ea = 66.3 ± 0.3 kcal/mol; ΔE -27.3 ± 0.3 kcal/mol
* C=C(C#CO)CC, Ea = 70.7 ± 2.0 kcal/mol; ΔE -8.0 ± 0.3 kcal/mol